Loss of bromide, calculated (gas phase, electronic energies; products in contact; ±0.7 kcal/mol)

barrier, reaction energy in kcal/mol
- C[C@@]1(Br)C(C(=O)O)=CC[C@@H]1N → C=C/C(C(=O)O)=C(/C)C=[NH2+].[Br-]: 40.3, 30.8
- CC[C@@](F)(CSC)C[C@@H](C)Br → CCC1(F)CC(C)[S+](C)C1.[Br-]: 34.1, 13.9
- CS[C@@]1(Br)N[C@@](N)(S)O1 → CSC(=O)/[NH+]=C(/N)S.[Br-]: 5.8, -38.3
- CS[C@@]1(Br)N[C@@](N)(S)O1 → CSC(=O)/[NH+]=C(\N)S.[Br-]: 16.3, -19.8